Calculated start, saddle point and product (gas phase, no zero-point energy; machine-learned potential, ±0.02 eV)

N=NC(=S)C#CBr → N#N.S=C=C=CBr (loss of nitrogen)

Reactant (Å):
N 0.26 -1.53 -1.27
N 0.84 -1.62 -0.17
C 0.65 -0.53 0.78
S 1.40 -0.64 2.22
C -0.17 0.57 0.40
C -0.87 1.49 0.05
Br -1.89 2.88 -0.40
H -0.29 -0.65 -1.35

Transition state (Å), 0.39 eV above it:
N 0.07 -1.19 -1.25
N 0.69 -1.46 -0.28
C 0.71 -0.41 1.05
S 1.59 -0.92 2.28
C -0.07 0.69 0.75
C -0.77 1.10 -0.21
Br -1.84 2.35 -0.94
H -0.46 -0.19 -1.14

Product (Å), at -2.95 eV:
N 0.40 -1.92 -1.46
N 1.05 -2.70 -1.05
C 0.63 0.10 1.51
S 1.53 -0.52 2.63
C -0.10 0.60 0.59
C -0.84 1.08 -0.38
Br -1.73 2.74 -0.25
H -1.01 0.59 -1.32

Bond lengths, start to saddle to product (Å; atoms in order): N1–H8 1.04, 1.13, 2.89; N2–C3 1.46, 1.70, 3.82; C6–H8 2.62, 1.62, 1.08